[1,3] shift of a group, calculated barrier and reaction energy (electronic energies, gas phase; closed-shell steps only)

(barrier, reaction energy; kcal/mol)
C=COCOC>>COCCC=O  60.6 ± 0.2  -11.9 ± 0.2
C=C1[SiH2]N=C(NC)S1>>C=C1[SiH2]N(C)C(=N)S1  75.8 ± 0.6  1.9 ± 0.6
CN(C)CO/C=C/C1CO1>>CN(C)COC1C=CCO1  45.8 ± 0.7  -25.2 ± 0.7
CC#C/C=C/OC>>CC#CC(C)C=O  72.4 ± 2.0  -15.2 ± 0.3
CO/C=C/C(N)=O>>COC(N)C=C=O  51.3 ± 0.5  22.0 ± 0.5
CO/C=C/C(F)F>>CC(C=O)C(F)F  76.0 ± 0.5  -18.1 ± 0.5
C=COCBr>>O=CCCBr  75.8 ± 2.0  -17.8 ± 0.3
C=COC(F)=S>>C=CSC(=O)F  45.1 ± 0.4  -18.2 ± 0.4
C=COCC#CC>>C=C=C(C)OC=C  70.3 ± 0.3  -0.3 ± 0.3
O=CN1SCC1Cl>>ClC1CSOC=N1  54.9 ± 0.5  -1.3 ± 0.5